Easiest reactions found, calculated (electronic energies, gas phase; products apart; ±0.5 kcal/mol)

**CCSCC(N)=O**
* CCSCC(=N)O, Ea = 48.8 kcal/mol, ΔE 12.1 kcal/mol  ([1,3] hydrogen shift)
* C=C(N)O.CC=S, Ea = 55.5 kcal/mol, ΔE 44.8 kcal/mol
* CCS/C=C(\N)O, Ea = 62.5 kcal/mol, ΔE 19.3 kcal/mol  ([1,3] hydrogen shift)
* CCSC=C=O.N, Ea = 75.2 kcal/mol, ΔE 37.4 kcal/mol  (loss of ammonia)
* C[C@@H]1SC[C@@]1(N)O, Ea = 81.0 kcal/mol, ΔE 19.8 kcal/mol
* CCSC.N=C=O, Ea = 86.3 kcal/mol, ΔE 17.5 kcal/mol  (loss of isocyanic acid)
* CCNC(=O)CS, Ea = 97.5 kcal/mol, ΔE 4.0 kcal/mol